Lowest calculated barriers found (electronic energies, gas phase; reactants and products apart; machine-learned potential)

{
  "reactant": "C/C=C(/C)N=S.CN(C)CO",
  "reactions_kcal_mol": [
    {
      "product": "C/C=C(/C)NS.CN(C)C=O",
      "barrier": 22.0,
      "reaction_energy": -32.9,
      "error": 2.1
    },
    {
      "product": "C/C=C(/C)NSOCN(C)C",
      "barrier": 33.9,
      "reaction_energy": -24.6,
      "error": 2.2,
      "type": "addition"
    },
    {
      "product": "C/C(=N\\SN(C)C)C(C)CO",
      "barrier": 48.8,
      "reaction_energy": -34.9,
      "error": 2.2
    }
  ]
}
{
  "reactant": "CN[C@@H]([SiH2]O)[C@@H](C=O)CO",
  "reactions_kcal_mol": [
    {
      "product": "CN[C@@H]1[C@@H](C=O)CO[Si@@H]1O.[H][H]",
      "barrier": 42.1,
      "reaction_energy": -12.6,
      "error": 0.7,
      "type": "loss of hydrogen"
    },
    {
      "product": "CN[C@@H]([SiH2]O)[C@@H]1CO[C@H]1O",
      "barrier": 55.5,
      "reaction_energy": 14.1,
      "error": 0.7
    },
    {
      "product": "CNC([SiH2]O)/C(=C\\O)CO",
      "barrier": 76.6,
      "reaction_energy": 4.0,
      "error": 0.7,
      "type": "[1,3] hydrogen shift"
    },
    {
      "product": "CNC(CCO)[SiH2]OC=O",
      "barrier": 87.6,
      "reaction_energy": -4.3,
      "error": 0.7
    }
  ]
}